Substitution at carbon, calculated barrier (electronic energies, gas phase; relative to the pair in contact; closed-shell steps only; from a machine-learned potential)

barrier in eV
- C=[O+]C.O=CCCCl → C/[O+]=C/CCCl.C=O: 0.42 ± 0.02
- CC(=O)Cl.[Br-] → CC(=O)Br.[Cl-]: 0.52 ± 0.02
- O=CCCCl.[C-]#N → N#CCCC=O.[Cl-]: 0.59 ± 0.02
- CC(=O)OC(C)=O.[Cl-] → CC(=O)Cl.CC(=O)[O-]: 0.97 ± 0.03
- C[S-].O=CCc1ccc(C(F)(F)F)cc1 → CSC=O.[CH2-]c1ccc(C(F)(F)F)cc1: 0.99 ± 0.05
- CSCC=O.O=N[O-] → C[S-].O=CCON=O: 1.46 ± 0.02
- C[S-].O=CCc1ccc(F)cc1 → C=C[O-].CSc1ccc(F)cc1: 1.77 ± 0.04
- CS(=O)CC=O.[Br-] → CBr.O=CCS[O-]: 1.82 ± 0.02
- C=[O+]C.CC(=O)CC#N → C/[O+]=C(/C)CC#N.C=O: 2.74 ± 0.03
- CN(C)CC=O.[F-] → CN(C)CF.[CH-]=O: 2.77 ± 0.02
- CC(=O)CN.[F-] → C[C-]=O.NCF: 3.08 ± 0.02
- O=CCCc1ccccc1.[Cl-] → C=C[O-].ClCc1ccccc1: 3.47 ± 0.09
- C=[N+]([O-])[O-].CN(C)CC(=O)N=[N+]=[N-] → CC[N+](=O)[O-].C[N-]CC(=O)N=[N+]=[N-]: 3.55 ± 0.04
- CC=O.[OH-] → CO.[CH-]=O: 3.83 ± 0.01
- CC(C)CC=O.C[O-] → COC.C[CH-]CC=O: 3.91 ± 0.01